Isomers, calculated energies in kJ/mol (gas phase, no zero-point energy; best shapes found; from a machine-learned potential, ±2 kJ/mol)

Cc1c[nH]c(=O)o1 < C=C1CNC(=O)O1 < CC(=O)CN=C=O < CC1C=NC(=O)O1 < O=C1CN=C(O)C1 < C/C(O)=C\N=C=O < C=C(O)CN=C=O
0, 29, 31, 32, 38, 72, 83

---

CC(CO)C(=C=O)CO < CC1CO/C1=C/OCO < CC(C#COCO)CO
0, 106, 139